Calculated relative energies of isomers, kJ/mol (gas phase, electronic energies; best shapes found; from a machine-learned potential, ±3 kJ/mol)

C=C(/C=C/B(O)O)CF  0
OB(O)C1C=C(CF)C1  50
OB(O)C(F)C=C1CC1  92
C/C(=C/C1OB1O)CF  145
C=C(CF)CC1OB1O  158